Computed activation energies (gas phase, electronic energies; ±0.6 kcal/mol)

**CN1CNC1(N)N=N**
  CNCNC(=N)N=N   barrier 53 kcal/mol
  C=NC.N=NC(=N)N   barrier 54 kcal/mol  (retro-[2+2] cycloaddition)
  CNC/N=C(\N)N=N   barrier 73 kcal/mol
**C=NSC(=C)C1=CC(=C)CS1**
  C#N.C=C1C=C(C(C)=S)SC1   barrier 34 kcal/mol  (loss of hydrogen cyanide)
  C=NSC1=CC12C=C(C)CS2   barrier 97 kcal/mol
**C/C=C/C1=CNCS1**
  C=[NH+]/C=C([S-])/C=C/C   barrier 30 kcal/mol  (ring opening)
  C[C@H]1C=C2SCN[C@@H]21   barrier 45 kcal/mol  (ring closure (ring of 4))
  C/C=C/C1[C]NCS1   barrier 63 kcal/mol  ([1,2] hydrogen shift)
  C=C/C=C1\CNCS1   barrier 71 kcal/mol  ([1,5] hydrogen shift)